Isomers by computed energy, eV (gas phase, electronic energies; best shapes found; machine-learned potential, ±0.03 eV)

CC1(OC(=O)F)CC=CO1 < C=C[C@@H]1O[C@@]1(C)OC(=O)F < C=C(O/C=C\C)OC(=O)F < C=C(OC(=O)F)OC1CC1
0.00, 1.04, 1.07, 1.44